[1,4] shift of a group, calculated reaction energy and barrier (electronic energies, gas phase; closed-shell steps only)

reaction energy, barrier in kJ/mol
N#CO/C(Br)=N\SCF → N#C[S+](CF)/N=C(\[O-])Br: 12 ± 3, 114 ± 3
NCO/C=C\S → NC[SH+]/C=C\[O-]: 92 ± 2, 180 ± 2
CN1OCCC=C1F → C/[N+]([O-])=C(\F)C1CC1: 63 ± 2, 218 ± 9
C=C([SiH3])N(C)CC → [CH2-]/[N+](C)=C(/[SiH3])CC: 104 ± 2, 319 ± 2
C=C(C)N(C)CCOC → [CH2-]/[N+](C)=C(/C)CCOC: 130 ± 3, 332 ± 3